Calculated reactions, lowest barriers found (gas phase, electronic energies; products apart, ions in contact; closed-shell steps only)

**CC(N)N1CC1**
- C1CN1.CC=N: reaction energy 0.85 ± 0.02 eV, barrier 2.63 ± 0.02 eV
- C/C=N\CCN: reaction energy -0.47 ± 0.02 eV, barrier 2.90 ± 0.09 eV
- C=CN1CC1.N: reaction energy 0.85 ± 0.02 eV, barrier 3.26 ± 0.02 eV  (loss of ammonia)
- C1CN1.C=CN: reaction energy 0.98 ± 0.02 eV, barrier 3.29 ± 0.02 eV
- C.N=CN1CC1: reaction energy 0.60 ± 0.02 eV, barrier 3.88 ± 0.09 eV  (loss of methane)

* * *

**C=NON[C@@]1(N=C=S)N2N[Si@@H]21**
- C=NON/C(N=C=S)=N\[NH+]=[SiH-]: reaction energy -1.07 ± 0.03 eV, barrier 0.14 ± 0.03 eV
- C=NONC1(N=C=S)[NH+]2N[Si-]21: reaction energy -0.59 ± 0.03 eV, barrier 0.79 ± 0.03 eV  ([1,2] hydrogen shift)
- C=N[O-].S=C=Nc1n[nH+][siH][nH]1: reaction energy -2.50 ± 0.09 eV, barrier 0.80 ± 0.03 eV

* * *

**CC(=O)CCN[O-]**
- C/C([O-])=C\CNO: reaction energy -0.44 ± 0.02 eV, barrier 0.15 ± 0.02 eV  ([1,4] hydrogen shift)
- CC(=O)CC[N-]O: reaction energy 0.41 ± 0.02 eV, barrier 1.39 ± 0.02 eV  ([1,2] hydrogen shift)